Computed reactant, transition state and product (gas phase, electronic energies; ±9 kJ/mol)

CC1=CC=C(CNO)C1=S → CC1=CCC(C[NH+]=O)=C1[S-] ([1,5] hydrogen shift)

19
reactant, positions in Å
C 1.112 -0.668 2.873
C 0.754 -0.199 1.509
C 1.538 0.344 0.559
C 0.731 0.642 -0.651
C -0.552 0.283 -0.442
C -1.733 0.398 -1.360
N -1.408 0.447 -2.776
O -0.712 -0.736 -3.157
C -0.614 -0.283 0.934
S -1.927 -0.897 1.661
H 0.477 -0.199 3.625
H 0.971 -1.745 2.963
H 2.150 -0.433 3.096
H 2.598 0.536 0.643
H 1.134 1.085 -1.551
H -2.404 -0.445 -1.197
H -2.299 1.305 -1.138
H -0.769 1.216 -2.953
H -0.002 -0.858 -2.513

19
transition state, 145 kJ/mol above the reactant
C 1.083 -1.036 2.642
C 0.698 -0.363 1.372
C 1.491 0.194 0.439
C 0.668 0.708 -0.698
C -0.686 0.537 -0.315
C -1.776 0.624 -1.299
N -1.254 0.207 -2.633
O -0.219 -0.606 -2.651
C -0.702 -0.245 0.902
S -2.029 -0.878 1.634
H 0.606 -0.554 3.495
H 0.756 -2.075 2.643
H 2.161 -1.008 2.779
H 2.568 0.249 0.478
H 0.986 1.566 -1.287
H -2.600 -0.024 -0.998
H -2.154 1.634 -1.448
H -1.109 0.997 -3.261
H 0.561 -0.134 -1.670

19
product, 76 kJ/mol relative to the reactant
C 1.035 -0.855 2.760
C 0.743 -0.344 1.395
C 1.600 0.139 0.478
C 0.883 0.539 -0.779
C -0.539 0.224 -0.457
C -1.695 0.500 -1.348
N -1.342 0.343 -2.748
O -0.753 -0.713 -3.147
C -0.623 -0.308 0.828
S -2.028 -0.796 1.602
H 0.471 -0.294 3.506
H 0.725 -1.896 2.854
H 2.097 -0.779 2.986
H 2.670 0.216 0.600
H 1.013 1.599 -1.024
H -2.526 -0.157 -1.079
H -2.034 1.533 -1.217
H -1.865 0.869 -3.439
H 1.214 -0.026 -1.654

Changing bonds at start, saddle and product (Å; atoms numbered as listed): O8–H19 0.97, 1.34, 2.56; C4–H19 2.50, 1.29, 1.09